Loss of acetaldehyde, calculated (electronic energies, gas phase; products apart; closed-shell steps only; from a machine-learned potential, ±0.6 kcal/mol)

reaction energy in kcal/mol
C=COC(N)C(=C)N(C)N → C=C(C=N)N(C)N.CC=O: 2.7
CCOC(C)C#CN → CC=C=CN.CC=O: 3.3
C=NC(=C)OC(C)O → C=NC(C)=O.CC=O: -2.4
CCOCC(=S)CC → C=C(S)CC.CC=O: 6.4
CC(O)Sc1ccco1 → CC=O.S=C1CC=CO1: 19.4
C=C(OCC)B(C)O → C=CB(C)O.CC=O: 12.5